Calculated start, saddle point and product (electronic energies, gas phase; from a machine-learned potential, ±3 kJ/mol)

C=CSN(C=C)C(=C)O → C=C/N=C(/O)CCC=S ([3,3] sigmatropic shift)

Reactant (Å):
C -0.538 -0.362 2.314
C 0.087 -1.489 1.980
S 0.845 -1.825 0.431
N 0.514 -0.446 -0.469
C 1.472 0.585 -0.440
C 1.511 1.698 -1.176
C -0.758 -0.338 -1.086
C -1.455 0.793 -1.195
O -1.240 -1.494 -1.604
H -0.965 -0.252 3.300
H -0.640 0.458 1.619
H 0.187 -2.322 2.667
H 2.263 0.370 0.264
H 0.760 1.957 -1.904
H 2.355 2.356 -1.046
H -1.087 1.715 -0.783
H -2.398 0.775 -1.715
H -0.756 -2.231 -1.215

Transition state (Å), 84 kJ/mol above it:
C -0.765 -0.141 1.946
C -0.236 -1.400 1.773
S 1.260 -1.572 1.023
N 0.816 -0.581 -0.804
C 1.645 0.555 -0.871
C 1.427 1.650 -1.604
C -0.519 -0.450 -0.769
C -1.225 0.585 -0.202
O -1.199 -1.595 -0.987
H -1.769 -0.012 2.327
H -0.097 0.706 2.005
H -0.882 -2.267 1.841
H 2.575 0.430 -0.335
H 0.527 1.790 -2.184
H 2.191 2.411 -1.650
H -0.738 1.534 -0.056
H -2.303 0.556 -0.240
H -0.551 -2.249 -1.272

Product (Å), at -99 kJ/mol:
C -0.343 0.008 1.541
C -0.163 -1.400 2.006
S 1.260 -2.130 2.228
N 0.696 -0.366 -1.458
C 1.372 0.829 -1.169
C 0.983 2.044 -1.556
C -0.387 -0.666 -0.875
C -1.109 0.080 0.211
O -1.004 -1.826 -1.186
H -0.920 0.552 2.294
H 0.630 0.488 1.443
H -1.083 -1.957 2.180
H 2.318 0.686 -0.659
H 0.066 2.192 -2.110
H 1.601 2.904 -1.350
H -1.213 1.123 -0.073
H -2.103 -0.350 0.319
H -0.442 -2.259 -1.844

Bond lengths, start to saddle to product (Å; atoms in order): S3-N4 1.68, 2.13, 4.13; C1-C8 3.81, 2.31, 1.54


CCN(C=C=S)NS → CCN(/C=C/[S-])[NH+]=S ([1,5] hydrogen shift)

Reactant (Å):
C 1.646 0.995 0.550
C 1.234 -0.464 0.693
N -0.051 -0.838 0.114
C -1.185 -0.298 0.741
C -2.395 -0.233 0.218
S -3.831 -0.151 -0.394
N -0.056 -0.909 -1.286
S -0.329 0.512 -2.222
H 1.844 1.256 -0.486
H 0.865 1.658 0.921
H 2.550 1.174 1.132
H 1.174 -0.730 1.749
H 1.972 -1.120 0.234
H -1.060 0.022 1.766
H -0.681 -1.650 -1.573
H -1.616 0.795 -1.942

Transition state (Å), 83 kJ/mol above it:
C 1.795 0.852 0.621
C 1.134 -0.504 0.793
N -0.088 -0.626 0.004
C -1.277 -0.217 0.504
C -2.379 0.112 -0.254
S -3.972 -0.123 -0.328
N 0.132 -0.697 -1.379
S -0.561 0.552 -2.314
H 2.020 1.032 -0.428
H 1.139 1.647 0.974
H 2.724 0.889 1.190
H 0.864 -0.689 1.832
H 1.798 -1.303 0.469
H -1.271 0.039 1.556
H -0.151 -1.613 -1.706
H -1.822 0.668 -1.321

Product (Å), at -21 kJ/mol:
C 1.776 0.503 1.032
C 0.949 -0.708 0.645
N -0.116 -0.356 -0.308
C -1.324 -0.029 0.185
C -2.493 0.432 -0.448
S -3.855 0.705 0.450
N 0.299 -0.298 -1.575
S -0.512 0.206 -2.926
H 2.260 0.942 0.163
H 1.147 1.260 1.495
H 2.546 0.209 1.744
H 0.464 -1.155 1.507
H 1.559 -1.481 0.177
H -1.374 -0.163 1.257
H 1.239 -0.652 -1.668
H -2.483 0.605 -1.514

Changing bonds at start, saddle and product (Å; atoms numbered as listed): S8-H16 1.35, 1.61, 2.46; C5-H16 2.52, 1.33, 1.08